Computed reactions and their energies (gas phase, electronic energies; reactants and products apart; closed-shell steps only; machine-learned potential, ±2 kJ/mol)

{"reactant": "C#CC(C)CS.CC(O)SCl", "reactions_kj_mol": [{"product": "C=C(O[C@H](C)SCl)[C@@H](C)CS", "reaction_energy": -130, "type": "addition"}, {"product": "C[C@@H](/C=C/O[C@@H](C)SCl)CS", "reaction_energy": -115, "type": "addition"}, {"product": "C[C@H](/C=C/O[C@@H](C)SCl)CS", "reaction_energy": -110, "type": "addition"}]}

---

{"reactant": "C=C(C)[Si](C)(N)CO", "reactions_kj_mol": [{"product": "C=O.CC(C)=[Si](C)N", "reaction_energy": 187, "type": "loss of formaldehyde"}, {"product": "CC1(C)[C@H](O)[Si@@]1(C)N", "reaction_energy": 77}, {"product": "CC1(C)OC[Si]1(C)N", "reaction_energy": 21}, {"product": "C[C@H]1COC[Si@]1(C)N", "reaction_energy": -25}, {"product": "C=CC.C[Si](=N)CO", "reaction_energy": 206, "type": "loss of propene"}]}

---

{"reactant": "C=C(F)C(=O)CN", "reactions_kj_mol": [{"product": "C/C(F)=C(/[O-])C=[NH2+]", "reaction_energy": 71, "type": "[1,4] hydrogen shift"}, {"product": "C=C(F)C1(O)CN1", "reaction_energy": 83}, {"product": "N[C@H]1C[C@H](F)C1=O", "reaction_energy": 30}, {"product": "C=N.CC(F)=C=O", "reaction_energy": 171}, {"product": "C=C(F)/C(O)=C\\N", "reaction_energy": 31, "type": "[1,3] hydrogen shift"}, {"product": "C#CC(=O)CN.F", "reaction_energy": 119, "type": "loss of hydrogen fluoride"}]}

---

{"reactant": "O=C1NCC(CO)S1", "reactions_kj_mol": [{"product": "NCC1COC(=O)S1", "reaction_energy": 22}, {"product": "O=C1NCC(S)CO1", "reaction_energy": 10}, {"product": "OCC1CN=C(O)S1", "reaction_energy": 57, "type": "[1,3] hydrogen shift"}, {"product": "O[C@]12NC[C@H](CO1)S2", "reaction_energy": 99}, {"product": "O=C=NCC(S)CO", "reaction_energy": 66}, {"product": "C=C1CNC(=O)S1.O", "reaction_energy": 50, "type": "loss of water"}, {"product": "O=CNCC(=S)CO", "reaction_energy": 88}, {"product": "C=O.O=C1NCCS1", "reaction_energy": 89, "type": "loss of formaldehyde"}]}

---

{"reactant": "C/C(=N/N)C1CN1O", "reactions_kj_mol": [{"product": "C/C(=C/CN=O)NN", "reaction_energy": 9}, {"product": "C/C(=C\\CNO)N=N", "reaction_energy": -19}, {"product": "C/C(=N/N)C1C[NH+]1[O-]", "reaction_energy": 78, "type": "[1,2] hydrogen shift"}, {"product": "C/C(=C\\N(C)O)N=N", "reaction_energy": -12}, {"product": "C/C(=N/N)C1=NC1.O", "reaction_energy": -73, "type": "loss of water"}, {"product": "C/C(=N/N)C1C=N1.O", "reaction_energy": -46, "type": "loss of water"}]}

---

{"reactant": "C#CC(/C=C/C)SSC", "reactions_kj_mol": [{"product": "C#CC(=S)/C=C/C.CS", "reaction_energy": 84, "type": "loss of methanethiol"}, {"product": "CSSC1=CC(C)C=C1", "reaction_energy": -147}, {"product": "C#CC.C=C=CSSC", "reaction_energy": 146}, {"product": "C/C=C/C1(SSC)C=C1", "reaction_energy": 70}, {"product": "CSSC1=CC=C(C)C1", "reaction_energy": -161}, {"product": "C#CC(S)/C=C/C.C=S", "reaction_energy": 143}]}